Isomers, calculated energies in kcal/mol (gas phase, no zero-point energy; best shapes found; ±0.8 kcal/mol)

COCOC(=O)CC(=O)O < O=C(O)CC1(O)COCO1 < COCOC(=O)C=C(O)O
0.0, 2.3, 7.0

---

CS[C@@H]1S[C@H]2O[C@]1(F)C[C@H]2C < CS[C@@H]1S[C@@H](O)[C@H](C)C=C1F < CS/C=C(\F)CC(C)C(O)=S < CS[C@H](S)/C(F)=C\[C@@H](C)C=O
0.0, 9.9, 10.1, 23.1